Calculated reactions, lowest barriers found (gas phase, no zero-point energy; products apart; closed-shell steps only)

# COC[C@@H](F)[C@@H]1CC[C@H]1O
- C=CC(F)COC.C=CO: ΔE 22 ± 1 kcal/mol; Ea = 70 ± 2 kcal/mol  (retro-[2+2] cycloaddition)
- COCC(F)C1=CCC1.O: ΔE 19 ± 1 kcal/mol; Ea = 74 ± 1 kcal/mol  (loss of water)
- COC[C@@H]1[C@H](O)CC[C@H]1F: ΔE -22 ± 1 kcal/mol; Ea = 76 ± 1 kcal/mol
- COCC(F)CCCC=O: ΔE -11 ± 1 kcal/mol; Ea = 78 ± 1 kcal/mol